Computed reactions, easiest found (electronic energies, gas phase; relative to separate molecules; products apart, ions in contact; closed-shell steps only)

reaction, barrier, reaction energy (kcal/mol)
C/C(=C/Br)C(N)N -> C/C(C=N)=C/Br.N | 56.0 ± 0.5 | 9.5 ± 0.5
CCCSPC.O=C=C/C=N/S -> CCCSP(C)C(C=O)/C=N/S | 28.7 ± 0.8 | -25.6 ± 0.8
CCCSPC.O=C=C/C=N/S -> CPSCCCC(=O)C/C=N/S | 66.0 ± 0.8 | -23.9 ± 0.8
N[C@@H]1CN=C[C@H]1Cl -> Cl.NC1=CC=NC1 | 55.2 ± 0.5 | 5.8 ± 0.5
N[C@@H]1CN=C[C@H]1Cl -> ClC1=CCN=C1.N | 58.4 ± 0.5 | 10.7 ± 0.5
N[C@@H]1CN=C[C@H]1Cl -> C=N/C=C\C(N)Cl | 61.2 ± 0.5 | 14.6 ± 0.5
N[C@@H]1CN=C[C@H]1Cl -> [C-]#[N+]CC(N)CCl | 82.2 ± 0.5 | 14.0 ± 0.5
N[C@@H]1CN=C[C@H]1Cl -> Cl[C@@H]1[C@@H]2NC[C@H]1N2 | 83.4 ± 0.5 | 23.6 ± 0.5
Cc1coo[nH][nH]1.NC1=CC(Cl)N1 -> C=C1NNOO[C@@H]1[C@@]1(N)C[C@@H](Cl)N1 | 30.4 ± 0.9 | -28.6 ± 0.9
CN(CBr)C(C)(O)Cl -> CC(=O)N(C)CBr.Cl | 8.4 ± 0.6 | -4.3 ± 0.6
CN(CBr)C(C)(O)Cl -> Br.CC(=O)N(C)CCl | 24.3 ± 0.6 | -1.6 ± 0.6
CN(CBr)C(C)(O)Cl -> C=C(O)[NH+](C)CBr.[Cl-] | 77.7 ± 0.6 | 27.3 ± 0.6
CC#CN.N#CN1SC1N -> CC(=C=N)C(=N)N1SC1N | 20.4 ± 0.7 | -37.6 ± 0.7
CC#CN.N#CN1SC1N -> C=C=C(N)C(=N)N1SC1N | 28.6 ± 0.7 | -24.9 ± 0.7
C=CC(=O)C(=C)/N=C(\C)C=C -> C=CC(=O)C1=NC(C)=CCC1 | 48.4 ± 2.2 | -22.5 ± 0.8
C=CC(=O)C(=C)/N=C(\C)C=C -> C=C[C@@]1(C)N=C2C[C@@]2(C=C)O1 | 56.4 ± 0.8 | 55.2 ± 0.8
C=CC(=O)C(=C)/N=C(\C)C=C -> C=C=C(O)C(=C)/N=C(\C)C=C | 70.3 ± 0.8 | 23.9 ± 0.8
C/C(=C/Br)C(CF)ON -> C/C(=C\CF)CBr.N=O | 46.8 ± 0.6 | 22.4 ± 0.6
C/C(=C/Br)C(CF)ON -> C/C(=C/CF)CBr.N=O | 50.6 ± 0.7 | 22.6 ± 0.6
C/C(=C/Br)C(CF)ON -> C/C(=C/Br)C(=O)CF.N | 57.2 ± 0.6 | -33.0 ± 0.6
C/C(=C/Br)C(CF)ON -> C=C(ON)/C(C)=C\Br.F | 66.0 ± 0.6 | 7.7 ± 0.6
C/C(=C/Br)C(CF)ON -> C/C(N)=C/Br.O=CCF | 66.3 ± 0.7 | -29.2 ± 0.6
C/C(=C/Br)C(CF)ON -> C[C@@]1(CBr)[C@@H](F)[C@@H]1ON | 74.0 ± 0.6 | 5.9 ± 0.6
C/C(=C/Br)C(CF)ON -> C[C@@]1([C@@H](F)Br)C[C@@H]1ON | 81.8 ± 0.7 | 3.8 ± 0.6